Computed reactions and barriers (gas phase, no zero-point energy; relative to separate molecules; closed-shell steps only; from a machine-learned potential)

reactant: C=C[CH:3]=[CH2:4].CC([CH2:1]CS(=O)(=O)Cl)=[O:2]
product: C=C[CH2:3][CH2:4][O:2]/C(C)=[CH:1]\CS(=O)(=O)Cl
bonds: broken C1-H5; formed O2-C4, H5-C3
barrier: 187 ± 4 kJ/mol
reaction energy: -6 ± 4 kJ/mol

reactant: C=C[CH:3]=[CH2:4].CC(=O)CC[S:1](=O)(Cl)=[O:2]
product: C=C[CH:3]1[S:1](=O)(Cl)(CCC(C)=O)[O:2][CH2:4]1
bonds: formed S1-C3, O2-C4
barrier: 264 ± 9 kJ/mol
reaction energy: 112 ± 4 kJ/mol

reactant: C=C[CH:4]=[CH2:3].CC(=O)C[CH2:1]S(=O)(Cl)=[O:2]
product: C=C[CH2:4][CH2:3][O:2]S(=O)(Cl)=[CH:1]CC(C)=O
bonds: broken C1-H5; formed O2-C3, H5-C4
barrier: 292 ± 4 kJ/mol
reaction energy: 140 ± 4 kJ/mol

reactant: C=C[CH:3]=[CH2:4].O=S(Cl)([CH2:1]c1ccccc1)=[O:2]
product: C=C[CH2:3][CH2:4][O:2]S(=O)(Cl)=[CH:1]c1ccccc1
bonds: broken C1-H5; formed O2-C4, H5-C3
barrier: 260 ± 4 kJ/mol
reaction energy: 126 ± 4 kJ/mol

reactant: C=C[CH:4]=[CH2:3].O=[S:1](Cl)(Cc1ccccc1)=[O:2]
product: C=C[CH:4]1[S:1](=O)(Cl)(Cc2ccccc2)[O:2][CH2:3]1
bonds: formed S1-C4, O2-C3
barrier: 262 ± 10 kJ/mol
reaction energy: 94 ± 4 kJ/mol

reactant: CO/[CH:4]=C\C=[CH2:3].O=CC[S:1](=O)(Cl)=[O:2]
product: CO[CH:4]1C=C[CH2:3][O:2][S:1]1(=O)(Cl)CC=O
bonds: formed S1-C4, O2-C3
barrier: 262 ± 4 kJ/mol
reaction energy: 153 ± 4 kJ/mol